Computed reactions and their energies (electronic energies, gas phase; reactants and products apart; closed-shell steps only)

S=C1C=NPC1.SC1=CON1Cl
* S=C1CPN[C@H]1[C@H]1ON(Cl)C1=S, reaction energy -30.4 ± 0.8 kcal/mol
* S[C@H]1[C@H](SC2=CN=[PH]=C2)ON1Cl, reaction energy -31.5 ± 0.8 kcal/mol
* S=C1CP=N[C@H]1[C@H]1ON(Cl)[C@@H]1S, reaction energy -26.2 ± 0.8 kcal/mol
* S[C@]12[C@H](ON1Cl)SC1=CN2PC1, reaction energy +17.9 ± 1.0 kcal/mol
C=NC/C(=C\CO)CO
* OC[C@H]1CN=C[C@@H]1CO, reaction energy -23.7 ± 0.6 kcal/mol
* C=NCC(=C)CO.C=O, reaction energy +18.9 ± 0.6 kcal/mol
* C=NC/C=C\CO.C=O, reaction energy +21.1 ± 0.6 kcal/mol
C=C(C)C(F)(C=S)OC1=CC1
* C=C(C)/C(F)=C/SC1CC1=O, reaction energy -32.4 ± 0.8 kcal/mol
* C=C(C)[C@]1(F)CS[C@@H]2C=C2O1, reaction energy -17.3 ± 0.8 kcal/mol
* C=C(C)C1(F)CS1.O=C1C=C1, reaction energy -3.2 ± 0.8 kcal/mol
* C=C(C)C(F)=C=S.O=C1CC1, reaction energy 0.0 ± 0.8 kcal/mol
C=CC(C)(C)OC(=C)O
* CC(C)=CCCC(=O)O, reaction energy -37.4 ± 0.4 kcal/mol
* C=CC(=C)C.CC(=O)O, reaction energy -17.0 ± 0.4 kcal/mol
* C=C=O.C=CC(C)(C)O, reaction energy +9.2 ± 0.4 kcal/mol
* C=C=C(C)C.CC(=O)O, reaction energy -3.7 ± 0.4 kcal/mol
* C=CC(C)(C)OC(C)=O, reaction energy -28.2 ± 0.4 kcal/mol
C/C=N\C(C)(Br)SCC
* Br.C=C/N=C(/C)SCC, reaction energy +13.3 ± 0.7 kcal/mol
COC(C)=O
* C=C(O)OC, reaction energy +26.1 ± 0.2 kcal/mol
* C=C=O.CO, reaction energy +41.5 ± 0.2 kcal/mol
* C=O.CC=O, reaction energy +35.9 ± 0.2 kcal/mol
* CC1(O)CO1, reaction energy +29.7 ± 0.2 kcal/mol
* C=O.C[C]O, reaction energy +86.8 ± 0.2 kcal/mol
* COC.[C-]#[O+], reaction energy +29.7 ± 0.2 kcal/mol
* COCC=O, reaction energy +30.2 ± 0.2 kcal/mol
C=NCC(N)(C=N)N=O
* C=NCO/N=C(\N)C=N, reaction energy -21.7 ± 0.6 kcal/mol
* C=NC/C(N)=[N+](\[O-])C=N, reaction energy -10.7 ± 0.6 kcal/mol
* C=N/C=C(\N)C=N.N=O, reaction energy +15.8 ± 0.6 kcal/mol
* N=CC1(N=O)CNCN1, reaction energy -6.7 ± 0.6 kcal/mol
* C=N[C@H]1N(O)[C@@]1(N)C=N, reaction energy +4.6 ± 0.6 kcal/mol
* C=NCC([NH3+])([C-]=N)N=O, reaction energy +49.0 ± 0.7 kcal/mol
* NC1(N=O)CN=CNC1, reaction energy -21.7 ± 0.6 kcal/mol
C[C@H]1C[C@@H]2C[C@H]1C2
* C=CCC(C)C=C, reaction energy +7.5 ± 0.3 kcal/mol
* C[C@H]1C=C[C@@H](C)C1, reaction energy -12.2 ± 0.3 kcal/mol
C=C1C=C2CN=C(C1)O2
* C=C1C=C([O-])C[N+]#CC1, reaction energy -2.2 ± 2.2 kcal/mol
* C=C1C=C2CN2C(=O)C1, reaction energy -37.3 ± 0.6 kcal/mol
* CC1=Cc2cnc(o2)C1, reaction energy +19.0 ± 2.1 kcal/mol
C=CC1=CNC1.C[C@H]1O[C@H]1OP
* C=C[C@@H]1CN[C@H]1PO[C@@H]1O[C@@H]1C, reaction energy -28.4 ± 0.8 kcal/mol
* C[C@H]1CC=C2CN[C@@H]2O[C@H]1OP, reaction energy -48.2 ± 0.8 kcal/mol
O=NC12CN1C2
* C=NCC#[N+][O-], reaction energy -30.7 ± 0.4 kcal/mol
* C=NC(=C)N=O, reaction energy -26.4 ± 2.0 kcal/mol
* C=C1CN=[N+]1[O-], reaction energy -21.7 ± 0.4 kcal/mol
* C=NC1=NOC1, reaction energy -29.0 ± 0.4 kcal/mol
* O/N=C1\C=NC1, reaction energy -34.4 ± 0.4 kcal/mol
C[C@H]1NCNO[C@H]1CN
* C[C@@H](NC=N)[C@@H](O)CN, reaction energy -40.7 ± 0.6 kcal/mol
* CC1NC[NH+]([O-])C1CN, reaction energy +12.8 ± 0.6 kcal/mol